Lowest calculated barriers found (gas phase, no zero-point energy; reactants and products apart; closed-shell steps only; ±0.6 kcal/mol)

reaction, reaction energy, barrier (kcal/mol)
C=C(F)CC=N.CC(C)C(N)S>>CC(C)[C@@H](S)N[C@](C)(F)CC=N,-27.2,53.3
NC(O)(F)C/C=C\S>>F.NC(=O)C/C=C\S,-2.0,17.2
NC(O)(F)C/C=C\S>>F.N=C(O)C/C=C\S,10.6,38.3
NC(O)(F)C/C=C\S>>N.O=C(F)C/C=C\S,5.8,39.6
NC(O)(F)C/C=C\S>>C=CCS.NC(=O)F,1.1,48.5
NC(O)(F)C/C=C\S>>N=C(F)C/C=C\S.O,15.9,60.4
CN(C)BO.ONCOP>>CN(C)B(O)ONCOP.[H][H],-19.0,41.0
CN(C)BO.ONCOP>>CN(BO)CPOCNO.[H][H],7.7,78.9
CC(C)(F)C(F)NCBr>>Br.C=NC(F)C(C)(C)F,20.9,31.7
CC(C)(F)C(F)NCBr>>CC(C)(F)/C=N/CBr.F,16.5,48.8
CC(C)(F)C(F)NCBr>>C=C(C)C(F)NCBr.F,17.9,58.9
CC(C)(F)C(F)NCBr>>CC(C)=C(F)NCBr.F,16.6,67.3
CC(C)(F)C(F)NCBr>>C=N.CC(C)(F)C(F)Br,27.7,78.2